Ring closure (ring of 4), calculated reaction energy and barrier (gas phase, no zero-point energy; ±0.6 kcal/mol)

reaction energy, barrier in kcal/mol
- C=C=C(O)C(=C=N)C=C → C=CC1=C(O)C(=C)C1=N: -26.3, 17.4
- C=C(N)/N=C/CF → NC1=NC(CF)C1: -4.5, 30.9
- C#CSC(=C)/C(C)=C/C → C#CSC1=C(C)C(C)C1: 5.5, 38.9
- C=N/C=C/C#N → N#CC1C=NC1: 8.7, 39.4
- C=CC(=C)[Si](N)(Cl)NC → CN[Si](N)(Cl)C1=CCC1: 9.0, 44.4
- C=C/C(=C(\F)Cl)C(N)[SiH3] → N[C@H]([SiH3])C1=CC[C@@]1(F)Cl: 0.3, 44.6